Isomers, calculated energies in kcal/mol (gas phase, no zero-point energy; best shapes found; from a machine-learned potential)

CC1(N)N=C1C(=O)O  0.0
CC(N)(O)N=C=C=O  23.0 ± 0.6
CC(N)(C=C=O)N=O  38.0 ± 0.6
C/C(N)=[N+](\O)C#C[O-]  52.6 ± 0.6
CC(=[NH2+])C(=C=O)[N-]O  55.4 ± 2.1
CC1(N)C(=C=O)N1O  59.2 ± 0.6

---

C/C=C(/Cl)C=C=O  0.0
C=CC(Cl)=C=CO  24.6 ± 0.5
C/C=C(/Cl)C#CO  31.4 ± 0.5
C=C/C(Cl)=C/[C]O  52.0 ± 0.5

---

C[C@H]1CC=N[C@@]12CS2  0.0
C[C@H]1CC=N[C@@H]1C=S  3.8 ± 0.6
C=CCC/N=C\C=S  28.0 ± 0.6

---

NC1NO/C(=C\S)N1  0.0
N=C/N=C(/CS)ON  3.3 ± 0.6
N=CN/C(=C/S)ON  8.1 ± 0.6
N=C/[NH+]=C(/CS)O[NH-]  32.1 ± 0.6